Computed reactions, easiest found (electronic energies, gas phase; products apart; from a machine-learned potential, ±0.6 kcal/mol)

From C=C(O)C(F)SC(=O)Cl
1. O=C1C[C@@](O)(Cl)[C@@H](F)S1; energy change -17.9 kcal/mol; Ea = 37.6 kcal/mol
2. C=C1OC(=O)SC1F.Cl; energy change -2.3 kcal/mol; Ea = 38.3 kcal/mol
3. O=C(Cl)C[C@@]1(O)S[C@@H]1F; energy change +0.4 kcal/mol; Ea = 41.0 kcal/mol
4. O=C1C[C@@](O)(Cl)S[C@H]1F; energy change -5.7 kcal/mol; Ea = 41.2 kcal/mol
5. O/C(=C\F)COC(=S)Cl; energy change +17.4 kcal/mol; Ea = 45.0 kcal/mol
6. C=C(O)C(F)OC(=S)Cl; energy change +13.5 kcal/mol; Ea = 55.0 kcal/mol
7. C=C1O[C@@](O)(Cl)S[C@@H]1F; energy change +8.1 kcal/mol; Ea = 56.5 kcal/mol
8. CC(=O)C(F)SC(=O)Cl; energy change -10.4 kcal/mol; Ea = 61.7 kcal/mol
9. C=C(O)C(F)SCl.[C-]#[O+]; energy change +16.8 kcal/mol; Ea = 66.7 kcal/mol